Isomers by computed energy, kcal/mol (gas phase, electronic energies; best shapes found; ±0.6 kcal/mol)

isomer,energy
C[C@@]1(CCF)S[C@]1(C)S,0.0
C[C@]1(S)S[C@]1(C)CCF,0.8
C=CC(C)(F)C(C)(S)S,3.6
C/C(=C\CF)C(C)(S)S,7.3

isomer,energy
CN=C=C(C)C#N,0.0
CN=C=CCC#N,3.2
CNC#CCC#N,17.7
C=NC#CC(C)=N,26.8
C=NC#CCC=N,32.1
CN=C=C1CC1=N,45.8
NC1=C(C2=NC2)C1,56.2

isomer,energy
C/N=C(O)/C(CCO)=N\C,0.0
C/N=C(/CCO)C(=O)CN,0.4
C/N=C(/CCO)C1(O)CN1,17.8
C=[NH+][C-](O)/C(CCO)=N\C,32.7

isomer,energy
CP(C)CC1=CCCC1,0.0
CP(C)[C@@H]1[C@H]2CCC[C@H]21,10.2
C=P(C)=CC1CCCC1,40.1

isomer,energy
O=NOC(Cl)Cl,0.0
O=[N+]([O-])C(Cl)Cl,6.5
[O-][N+](O)=C(Cl)Cl,19.8

isomer,energy
N[C@H]1CO[C@@H](F)C=C1O,0.0
N[C@H]1CO[C@H](F)C=C1O,2.2
NC(CO)C(=O)/C=C/F,10.8
N[C@H]1CO[C@]1(O)/C=C/F,25.6

isomer,energy
C=N[C@H]1CC(=C)CO[C@]1(C)Br,0.0
C=C1CC/N=C/C(C)(Br)OC1,13.6
C=C(C/C=N/C)COC(=C)Br,24.2

isomer,energy
C=CC1(C(C)=O)C=C(F)OC1,0.0
C=C[C@]12C=C(F)OC[C@@]1(O)C2,15.1
C=CC#C[C@]1(F)OC[C@]1(C)O,36.1
C=CC#CC(F)OCC(=C)O,39.3
C=CC1=C=C(F)OCC1(C)O,42.7

isomer,energy
CB1C/C=C(\N)CC=C=C1P,0.0
C#CC(=P)B(C)C/C=C(\C)N,1.9
C#C[C@]1(P)B(C)C[C@H]1C(=C)N,12.3
C#CC(=P)C(CBC)C(=C)N,17.3

isomer,energy
N=C(C#CC=O)SCO,0.0
O=CC=C=CNOC=S,34.2
O=CC#CC1NOCS1,37.6
O=C=C=C=CNOCS,55.7
O=C=C=[C-]C1[NH2+]OCS1,94.0